Calculated relative energies of isomers, eV (gas phase, no zero-point energy; best shapes found; machine-learned potential, ±0.03 eV)

CP1N[C@H](N)C[C@@H]1CS  0.00
CPC(CS)CC(=N)N  0.45
CPC(C=C(N)N)CS  0.82
CP1C(CS)CC1(N)N  0.83